Computed reactions, easiest found (gas phase, electronic energies)

CC=C=C=C(S)/N=C\C
  C=C/N=C(/S)C=C=CC   barrier 29.2 ± 0.7 kcal/mol, energy change -11.5 ± 0.6 kcal/mol  ([1,5] hydrogen shift)
  CC=C=C1C(S)=NC1C   barrier 31.9 ± 0.7 kcal/mol, energy change -7.7 ± 0.6 kcal/mol  (ring closure (ring of 4))
  CC=C=CC(=S)/N=C\C   barrier 38.4 ± 0.7 kcal/mol, energy change -18.3 ± 0.6 kcal/mol  ([1,3] hydrogen shift)
  CC=C=C1S/C1=N\CC   barrier 44.3 ± 2.1 kcal/mol, energy change 1.5 ± 0.6 kcal/mol